Isomers, calculated energies in kcal/mol (gas phase, electronic energies; best shapes found)

CC(NC=C=O)[SiH2]F < C[C@H]1N[C@H](C(=O)F)[SiH2]1 < CC1N/C(=C(/O)F)[SiH2]1 < C/C=[NH+]\C([SiH2-])C(=O)F
0.0, 18.0 ± 0.6, 43.0 ± 0.6, 56.6 ± 0.6

---

CNCC(C)(N)C=O < C/N=C/C(C)(N)CO < CN[C@H]1[C@H](O)[C@]1(C)N < CN[C-]1[C@H](O)[C@]1(C)[NH3+]
0.0, 0.8 ± 0.6, 18.2 ± 0.6, 81.7 ± 0.6

---

NS(=O)(=O)CON=O < NS(=O)(=O)C[N+](=O)[O-] < NS(=O)(=O)/C=[N+](\[O-])O < NS(=O)(=O)/C=[N+](/[O-])O < N=S(=O)(O)C[N+](=O)[O-]
0.0, 1.8 ± 0.6, 14.1 ± 0.6, 16.6 ± 0.6, 28.7 ± 0.6

---

C[C@H](F)[C@@]1(F)N=CCO1 < C[C@H](F)C1=N[C@H](F)CO1 < CC(F)/C(F)=N/CC=O
0.0, 0.1 ± 0.6, 9.5 ± 0.6

---

C1CC2SP2C1 < SC1=PCCC1 < S=C1CCCP1 < SC1=CCCP1 < CCCP=C=S < C=PC(=S)CC < C=CCC(=P)S < C=CCC(P)=S
0.0, 18.4 ± 0.4, 20.8 ± 0.4, 21.8 ± 0.4, 34.2 ± 0.4, 39.9 ± 0.4, 43.4 ± 0.4, 43.8 ± 0.4

---

CC1SPN1C < C/C=[N+](/C)P[S-] < C=C[NH+](C)P[S-]
0.0, 6.1 ± 0.5, 13.3 ± 0.4

---

C=C1CCS(=O)(=O)N1 < C#CCCS(N)(=O)=O < C=C1CCS(=N)(=O)O1 < NS1(=O)=C(C=O)CC1 < C#CCCS(=N)(=O)O < C#CCC=S(N)(=O)O < C=C=COS(=C)(N)=O
0.0, 24.4 ± 0.6, 26.5 ± 0.6, 47.3 ± 0.6, 49.0 ± 0.6, 73.4 ± 0.6, 83.5 ± 0.6

---

N=[NH+]/C=N\[O-] < ON=C1NN1 < O=NC1NN1 < [O-]NC1N=[NH+]1
0.0, 1.7 ± 0.4, 6.1 ± 0.4, 31.2 ± 2.0

---

C=C1/C(=C/Cl)O[C@]2(C)S[C@]12Cl < C=C1O/C(=C\Cl)[C@]2(C)S[C@]12Cl < O=C1CCC(=C=CCl)C1(S)Cl < C=C1O/C(=C\Cl)C(=C)C1(S)Cl < C=C1OC2=C(C[C@H]2Cl)[C@]1(S)Cl < C=C1[O+]=C(CCl)C(=C)C1([S-])Cl
0.0, 0.2 ± 0.8, 3.9 ± 0.8, 7.2 ± 0.8, 30.5 ± 0.8, 38.6 ± 2.2

---

CC1(C(N)(N)ON)PC1=O < C[C@]12P[C@@]1(O)N[C@]2(N)ON < CC1(C(N)(N)ON)P=C1O
0.0, 7.0 ± 0.7, 8.5 ± 0.7